Calculated reactions and barriers (gas phase, no zero-point energy; relative to the pair in contact; products in contact; machine-learned potential, ±0.8 kcal/mol)

reactant: C=[N+]([O-])[O-:2].CSC(=O)[CH2:1]P(C)C
product: C=[N+]([O-])[OH:2].CS/C([O-])=[CH:1]/P(C)C
bonds: broken C1–H3; formed H3–O2
reaction energy: 10 kcal/mol
barrier: 12 kcal/mol

reactant: C=[N+:2]([O-])[O-:3].CSC(=O)C[P:1](C)C
product: C=[N:2][O-].CSC(=O)C[P:1](C)(C)=[O:3]
bonds: broken N2–O3; formed P1–O3
reaction energy: -49 kcal/mol
barrier: 33 kcal/mol

reactant: C=[N+:2]([O-])[O-:3].CP(C)CC(=O)[S:1]C
product: C=[N:2][O-].CP(C)CC(=O)[S:1](C)=[O:3]
bonds: broken N2–O3; formed S1–O3
reaction energy: 13 kcal/mol
barrier: 61 kcal/mol

reactant: CS[C:2](=O)[CH2:1][P:3](C)C.[O-][N+]([O-])=[CH2:4]
product: CS[C:2]([O-])([CH2:1][CH2:4][N+](=O)[O-])[P:3](C)C
bonds: broken C1–P3; formed C1–C4, C2–P3
reaction energy: -4 kcal/mol
barrier: 63 kcal/mol

reactant: C=[N+]([O-])[O-:3].CP(C)CC(=O)[S:1][CH3:2]
product: C=[N+]([O-])[O:3][CH3:2].CP(C)CC(=O)[S-:1]
bonds: broken S1–C2; formed C2–O3
reaction energy: 3 kcal/mol
barrier: 68 kcal/mol